Calculated start, saddle point and product (electronic energies, gas phase; from a machine-learned potential, ±0.02 eV)

NCC#CC(N)CO → C=O.NC=C=CCN (loss of formaldehyde)

Start (Å)
N 2.621 1.948 -0.529
C 1.938 1.046 -1.458
C 0.681 0.565 -0.884
C -0.360 0.165 -0.418
C -1.608 -0.360 0.167
N -2.058 -1.621 -0.415
C -1.415 -0.561 1.667
O -0.385 -1.493 1.939
H 2.806 1.467 0.340
H 3.518 2.216 -0.914
H 2.536 0.178 -1.752
H 1.715 1.604 -2.368
H -2.395 0.383 0.030
H -2.046 -1.567 -1.424
H -1.404 -2.347 -0.147
H -2.328 -0.986 2.079
H -1.215 0.401 2.145
H 0.427 -1.135 1.565

Saddle point (Å), 2.07 eV above the start
N 2.828 1.400 -0.024
C 2.109 0.554 -0.975
C 0.770 0.215 -0.425
C -0.468 0.228 -0.683
C -1.745 -0.080 -0.271
N -2.431 -1.249 -0.721
C -1.199 -0.445 1.638
O 0.055 -0.637 1.843
H 2.896 0.934 0.871
H 3.772 1.558 -0.349
H 2.624 -0.386 -1.202
H 1.995 1.101 -1.908
H -2.417 0.744 -0.068
H -3.144 -1.025 -1.399
H -1.792 -1.915 -1.129
H -1.850 -1.319 1.606
H -1.640 0.467 2.049
H 0.661 -0.240 0.769

Product (Å), 0.71 eV from the start
N 2.833 1.579 -0.413
C 2.021 0.502 -0.985
C 0.900 0.162 -0.044
C -0.371 0.214 -0.351
C -1.660 0.243 -0.602
N -2.440 -0.865 -0.994
C -1.310 -1.047 2.272
O -0.221 -1.225 2.760
H 3.182 1.299 0.495
H 3.644 1.748 -0.993
H 2.597 -0.411 -1.181
H 1.609 0.844 -1.932
H -2.221 1.153 -0.431
H -3.164 -0.615 -1.650
H -1.880 -1.615 -1.369
H -1.749 -1.745 1.547
H -1.923 -0.171 2.536
H 1.182 -0.146 0.961

Bond lengths, start to saddle to product (Å; atoms in order): C5–C7 1.53, 2.02, 3.17; O8–H18 0.96, 1.30, 2.52; C3–H18 2.99, 1.28, 1.09